Calculated reactions (gas phase, no zero-point energy; reactants and products apart; closed-shell steps only)

CC[C:1]1=[CH:2][SiH2]CC1(C)[SH:3] → CC[C@:1]12[C@](C)(C[SiH2][CH2:2]1)[S:3]2 (rearrangement): broken S3-H4; formed C1-S3, C2-H4; barrier 197 ± 3 kJ/mol, ΔE -23 ± 3 kJ/mol

CCC1=C[SiH2][CH2:1][C:2]1(C)[SH:3] → CCC1=C[SiH2][CH:1]=[C:2]1C.[SH2:3] (loss of hydrogen sulfide): broken C1-H4, C2-S3; formed S3-H4; barrier 226 ± 3 kJ/mol, ΔE 78 ± 3 kJ/mol

CCC1=C[SiH2]C[C:1]1([CH3:2])[SH:3] → CCC1=C[SiH2]C[C:1]1=[CH2:2].[SH2:3] (loss of hydrogen sulfide): broken C1-S3, C2-H4; formed S3-H4; barrier 246 ± 9 kJ/mol, ΔE 75 ± 3 kJ/mol

CCC1=C[SiH2][CH2:1][C:2]1(C)[SH:3] → CC/C(=C/[SiH2][CH3:1])[C:2](C)=[S:3] (rearrangement): broken C1-C2, S3-H4; formed C1-H4; barrier 310 ± 3 kJ/mol, ΔE 48 ± 3 kJ/mol

CCC1=C[SiH2:1]C[C:2]1(S)[CH3:3] → CCC1=[C:2](S)C[SiH:1]=C1.[CH4:3] (loss of methane): broken Si1-H4, C2-C3; formed C3-H4; barrier 331 ± 9 kJ/mol, ΔE 158 ± 3 kJ/mol


CCO[C:1](C)([Cl:2])[SiH2:3]CC → CCO[C@@H:1](C)[Si@H:3](CC)[Cl:2] (rearrangement): broken C1-Cl2, Si3-H4; formed C1-H4, Cl2-Si3; barrier 120 ± 3 kJ/mol, ΔE -145 ± 3 kJ/mol

CCO[C:1](C)([Cl:2])[SiH2:3]CC → CCO[C@@H:1](C)[Si@@H:3](CC)[Cl:2] (rearrangement): broken C1-Cl2, Si3-H4; formed C1-H4, Cl2-Si3; barrier 124 ± 3 kJ/mol, ΔE -144 ± 3 kJ/mol

CCO[C:1]([SiH2]CC)([CH3:2])[Cl:3] → CCO[C:1]([SiH2]CC)=[CH2:2].[ClH:3] (loss of hydrogen chloride): broken C1-Cl3, C2-H4; formed Cl3-H4; barrier 137 ± 3 kJ/mol, ΔE 71 ± 3 kJ/mol

CC[SiH2]C(C)(Cl)[O:3][CH2:2][CH3:1] → CC[SiH2]C(C)(Cl)[OH:3].[CH2:1]=[CH2:2] (loss of ethylene): broken C1-H4, C2-O3; formed O3-H4; barrier 276 ± 3 kJ/mol, ΔE 77 ± 3 kJ/mol

CC[SiH2][C:2](Cl)([O:1]CC)[CH3:3] → CC[OH:1].CC[SiH2][C:2](Cl)=[CH2:3] (loss of ethanol): broken O1-C2, C3-H4; formed O1-H4; barrier 294 ± 3 kJ/mol, ΔE 74 ± 3 kJ/mol


C1C[P:1]2[CH2:2]NC1C[O:3]2 → C1C[P:1]=[CH:2]NC1C[OH:3] (rearrangement): broken P1-O3, C2-H4; formed O3-H4; barrier 299 ± 2 kJ/mol, ΔE 66 ± 2 kJ/mol

C1P2C[NH:2][CH:3](CO2)[CH2:1]1 → C1P(C[NH2:2])OC[CH:3]=[CH:1]1 (rearrangement): broken C1-H4, N2-C3; formed N2-H4; barrier 299 ± 2 kJ/mol, ΔE 46 ± 2 kJ/mol

C1CP2C[NH:1]C1[CH2:2]O2 → C1CP2C[NH2+:1]C1[CH-:2]O2 (hydrogen shift): broken C2-H3; formed N1-H3; barrier 308 ± 2 kJ/mol, ΔE 298 ± 2 kJ/mol

C1C[P:1]2CNC1[CH2:2][O:3]2 → C1C[PH:1]CNC1[CH:2]=[O:3] (rearrangement): broken P1-O3, C2-H4; formed P1-H4; barrier 356 ± 2 kJ/mol, ΔE 65 ± 2 kJ/mol

C1P2OC[CH:4]([CH2:1][CH2:2]2)[NH:3]1 → C1P([CH:2]=[CH2:1])OC[CH-:4][NH2+:3]1 (rearrangement): broken C1-C4, C2-H5; formed N3-H5; barrier 380 ± 2 kJ/mol, ΔE 334 ± 2 kJ/mol


COC(O)[N:1]=[NH:2].C[C:4](C)=CC=[CH2:3] → COC(O)[N:1]1[NH:2][CH2:3]C=C[C:4]1(C)C ([4+2] cycloaddition): formed N1-C4, N2-C3; barrier 87 ± 4 kJ/mol, ΔE -126 ± 4 kJ/mol

C=C[CH:3]=[C:4](C)C.CO[CH:1](O)N=[NH:2] → C=C[CH:3]([NH:2]/N=[C:1](\O)OC)[CH:4](C)C (addition): broken C1-H5; formed N2-C3, H5-C4; barrier 191 ± 4 kJ/mol, ΔE -134 ± 4 kJ/mol


C[C@@H]1C(C)(C)C[C@H:2]([OH:3])[S:1]1 → CC(C(C)(C)C[CH:2]=[O:3])[SH:1] (rearrangement): broken S1-C2, O3-H4; formed S1-H4; barrier 201 ± 3 kJ/mol, ΔE 46 ± 3 kJ/mol

C[C@H]1S[C@@H:1]([OH:2])[CH2:3]C1(C)C → CC1S[CH:1]=[CH:3]C1(C)C.[OH2:2] (loss of water): broken C1-O2, C3-H4; formed O2-H4; barrier 272 ± 3 kJ/mol, ΔE 49 ± 3 kJ/mol

CC1(C)C[C@H](O)[S:3][C@@H:2]1[CH3:1] → CC(C)(CC(O)[SH:3])[CH:2]=[CH2:1] (rearrangement): broken C1-H4, C2-S3; formed S3-H4; barrier 294 ± 3 kJ/mol, ΔE 91 ± 3 kJ/mol

CC1(C)C[C@H:3](O)[S:2][C@@H:1]1C → CC(C)(C[C:3](O)=[S:2])[CH2:1]C (rearrangement): broken C1-S2, C3-H4; formed C1-H4; barrier 321 ± 9 kJ/mol, ΔE 9 ± 3 kJ/mol

C[C@H]1S[C@@H:1]([OH:2])[CH2:3]C1(C)C → CC(S[CH:1]=[O:2])C(C)(C)[CH3:3] (rearrangement): broken C1-C3, O2-H4; formed C3-H4; barrier 374 ± 3 kJ/mol, ΔE 13 ± 3 kJ/mol


C=C1C[NH:1]C(=[O:2])C1=C → C=C1C[N:1]=C([OH:2])C1=C ([1,3] hydrogen shift): broken N1-H3; formed O2-H3; barrier 215 ± 2 kJ/mol, ΔE 43 ± 2 kJ/mol

C=C1C(=[CH2:2])C(=O)N[CH2:1]1 → C=C1C([CH3:2])=C([O-])[NH+]=[CH:1]1 ([1,4] hydrogen shift): broken C1-H3; formed C2-H3; barrier 362 ± 3 kJ/mol, ΔE 91 ± 2 kJ/mol

C=C1C(=O)[NH:3][CH2:2][C:1]1=C → C=C(C(=O)[N:3]=[CH2:2])[CH:1]=C (rearrangement): broken C1-C2, N3-H4; formed C1-H4; barrier 406 ± 3 kJ/mol, ΔE 118 ± 2 kJ/mol

C=C1C(=O)[NH:3]C[C:2]1=[CH2:1] → C=C1C(=O)[N:3]2C[C:2]12[CH3:1] (rearrangement): broken N3-H4; formed C1-H4, C2-N3; barrier 412 ± 2 kJ/mol, ΔE 172 ± 2 kJ/mol

C=C1C(=C)[C:3](=O)[NH:2][CH2:1]1 → C=C(C(=C)[CH:3]=O)[CH:1]=[NH:2] (rearrangement): broken C1-H4, N2-C3; formed C3-H4; barrier 413 ± 2 kJ/mol, ΔE 117 ± 2 kJ/mol


CC1[NH:1]C=[C:2]1S.N=[C:3]=[C:4]1CO1 → C[C@H]1[N:1]=C[C@:2]1(S)[C@@:4]1([CH:3]=N)CO1 (addition): broken N1-H5; formed C2-C4, H5-C3; barrier 134 ± 4 kJ/mol, ΔE -244 ± 3 kJ/mol


CC(=[CH2:1])[CH:2]1C[O:3]1.Cl[C:4]1=[N:5]NCO1 → CC1=[CH:2]C[O:3][C:4]2(Cl)OCN[N:5]2[CH2:1]1 (two become one): broken C2-O3; formed C1-N5, O3-C4; barrier 164 ± 4 kJ/mol, ΔE -177 ± 4 kJ/mol

C1OC1C(=[CH2:1])[CH3:2].Cl[C:3]1=[N:4]NCO1 → Cl[C@@H:3]1OCN[N:4]1[CH2:1]C([C@H]1CO1)=[CH2:2] (addition): broken C2-H5; formed C1-N4, H5-C3; barrier 181 ± 4 kJ/mol, ΔE -55 ± 4 kJ/mol

C[C:2](C1CO1)=[CH2:1].ClC1=N[NH:3]CO1 → C[C@@H:2]([C@H]1CO1)[CH2:1][N:3]1COC(Cl)=N1 (addition): broken N3-H4; formed C1-N3, C2-H4; barrier 239 ± 4 kJ/mol, ΔE -90 ± 4 kJ/mol


O/C=C\C[CH:4]=[O:3].S=CCC([NH2:1])=[O:2] → O/C=C\C[CH:4]([O:2]C(CC=S)=[NH:1])[OH:3] (addition): broken N1-H5; formed O2-C4, H5-O3; barrier 73 ± 4 kJ/mol, ΔE 1 ± 4 kJ/mol

NC(=[O:1])[CH2:2]C=S.O=CC/[CH:3]=[CH:4]\O → N/C([O:1][CH:4](O)[CH2:3]CC=O)=[CH:2]/C=S (addition): broken C2-H5; formed O1-C4, H5-C3; barrier 140 ± 4 kJ/mol, ΔE -45 ± 4 kJ/mol

N[C:1](CC=S)=[O:2].O/C=C\[CH2:4]C=[O:3] → N[C:1](CC=S)([OH:2])[O:3]/C=[CH:4]/C=C\O (addition): broken C4-H5; formed C1-O3, O2-H5; barrier 142 ± 4 kJ/mol, ΔE 39 ± 4 kJ/mol

O=CC/[CH:3]=[CH:4]\O.S=CCC([NH2:1])=[O:2] → O=CC[CH2:3][CH:4](O)[O:2]C(CC=S)=[NH:1] (addition): broken N1-H5; formed O2-C4, H5-C3; barrier 190 ± 4 kJ/mol, ΔE -20 ± 4 kJ/mol

O=C(CC=S)[NH2:1].O=CC/[CH:2]=[CH:3]\O → O=CC[CH2:2][CH:3](O)[NH:1]C(=O)CC=S (addition): broken N1-H4; formed N1-C3, H4-C2; barrier 245 ± 4 kJ/mol, ΔE -93 ± 4 kJ/mol

O=C(CC=S)[NH2:1].O=CC/[CH:2]=[CH:3]\O → O=CC[CH:2]([NH:1]C(=O)CC=S)[CH2:3]O (addition): broken N1-H4; formed N1-C2, H4-C3; barrier 292 ± 4 kJ/mol, ΔE -62 ± 4 kJ/mol


C1=[N:1]CC[NH:2]1.CO/[N:4]=[CH:3]/C → CO[NH:4][CH:3](C)[N:1]1C=[N:2]CC1 (addition): broken N2-H5; formed N1-C3, H5-N4; barrier 160 ± 3 kJ/mol, ΔE -33 ± 3 kJ/mol

C1N[CH:1]=N[CH2:2]1.CO/[N:4]=[CH:3]/C → CO[N:4]([CH:1]1N=[CH:2]CN1)[CH2:3]C (addition): broken C2-H5; formed C1-N4, H5-C3; barrier 173 ± 3 kJ/mol, ΔE -16 ± 3 kJ/mol


CCC(CC[OH:3])=[C:1]=[O:2] → CCC1=[C:1]([OH:2])[O:3]CC1 (rearrangement): broken O3-H4; formed C1-O3, O2-H4; barrier 174 ± 1 kJ/mol, ΔE -43 ± 1 kJ/mol

CC[C:1](CC[OH:3])=[C:2]=O → CC[CH:1]1CC[O:3][C:2]1=O (rearrangement): broken O3-H4; formed C1-H4, C2-O3; barrier 194 ± 1 kJ/mol, ΔE -146 ± 1 kJ/mol

CCC(=[C:1]=O)[CH2:2][CH2:3][OH:4] → CCC([CH:1]=O)=[CH2:2].[CH2:3]=[O:4] (loss of formaldehyde): broken C2-C3, O4-H5; formed C1-H5; barrier 228 ± 1 kJ/mol, ΔE 59 ± 1 kJ/mol

CCC(=C=O)[CH2:1][CH2:2][OH:3] → CCC(=C=O)[CH:1]=[CH2:2].[OH2:3] (loss of water): broken C1-H4, C2-O3; formed O3-H4; barrier 292 ± 1 kJ/mol, ΔE 28 ± 1 kJ/mol

CCC(=C=O)[CH2:1][CH2:2][OH:3] → CCC(=C=O)[CH3:1].[CH2:2]=[O:3] (loss of formaldehyde): broken C1-C2, O3-H4; formed C1-H4; barrier 384 ± 1 kJ/mol, ΔE 75 ± 1 kJ/mol


C=C(N)O/[CH:1]=[C:2](\C[SH:3])OCC → C=C(N)O[CH2:1][C:2]1(OCC)C[S:3]1 (rearrangement): broken S3-H4; formed C1-H4, C2-S3; barrier 216 ± 3 kJ/mol, ΔE -5 ± 3 kJ/mol

C=[C:1]([NH2:2])[O:3]/C=[C:4](\CS)OCC → C=[C:1]=[NH:2].CCO[CH:4](C=[O:3])CS (fragmentation): broken C1-O3, N2-H5; formed C4-H5; barrier 237 ± 3 kJ/mol, ΔE 81 ± 3 kJ/mol

CCO/C(=C/OC(=[CH2:1])[NH2:2])CS → CCO/C(=C/OC([CH3:1])=[NH:2])CS ([1,3] hydrogen shift): broken N2-H3; formed C1-H3; barrier 257 ± 3 kJ/mol, ΔE -47 ± 3 kJ/mol

CCO/[C:4](=C/[O:3][C:2](N)=[CH2:1])CS → CCO[CH:4](C=[O:3])CS.N[C:2]#[CH:1] (fragmentation): broken C1-H5, C2-O3; formed C4-H5; barrier 277 ± 3 kJ/mol, ΔE 140 ± 3 kJ/mol